Calculated reactions, lowest barriers found (electronic energies, gas phase; ±9 kJ/mol)

Reactant: C=N/C(S)=C/C1=C=NCC1
Product: C/N=C1/C=C2CCN=C2S1
Barrier: 10 kJ/mol
Reaction energy: -348 kJ/mol